Calculated reaction path (gas phase, electronic energies; machine-learned potential, ±0.8 kcal/mol)

CP(C)CC(=O)OC(=O)CCO → C=C(O)OC(=O)CP(C)C.C=O (loss of formaldehyde)

Reactant (Å):
C 0.9 -1.5 0.8
C -0.4 -1.0 0.3
O -1.3 -0.5 0.9
O -0.5 -1.0 -1.1
C -1.6 -0.4 -1.7
O -2.4 -1.0 -2.2
C -1.5 1.1 -1.7
P 2.0 -0.1 1.1
C 1.3 0.5 2.7
C 3.5 -1.1 1.7
C -2.7 1.8 -2.3
O -2.9 1.4 -3.6
H 0.7 -2.0 1.7
H 1.3 -2.2 0.1
H -1.3 1.5 -0.7
H -0.6 1.4 -2.3
H 2.0 1.3 3.0
H 0.4 0.9 2.5
H 1.3 -0.2 3.4
H 3.1 -1.8 2.5
H 4.2 -0.4 2.1
H 3.9 -1.6 0.9
H -2.6 2.9 -2.2
H -3.6 1.5 -1.7
H -3.1 0.5 -3.7

Transition state (Å), 46.5 kcal/mol above it:
C 0.6 -1.3 0.9
C -0.5 -0.5 0.2
O -1.2 0.3 0.7
O -0.4 -0.7 -1.1
C -1.0 0.1 -2.0
O -1.3 -0.4 -3.1
C -1.2 1.5 -1.8
P 2.1 -0.3 1.0
C 1.7 0.7 2.5
C 3.2 -1.6 1.8
C -3.3 1.2 -2.0
O -3.5 0.6 -3.1
H 0.2 -1.6 1.9
H 0.8 -2.2 0.3
H -1.0 1.9 -0.9
H -1.2 2.1 -2.7
H 2.6 1.3 2.8
H 0.9 1.4 2.3
H 1.4 0.1 3.4
H 2.7 -2.0 2.7
H 4.1 -1.1 2.1
H 3.4 -2.3 1.1
H -3.4 2.3 -1.9
H -3.4 0.6 -1.0
H -2.3 -0.1 -3.3

Product (Å), at +30.4 kcal/mol:
C 0.8 -1.4 0.5
C -0.2 -0.6 -0.2
O -1.1 -0.0 0.3
O 0.2 -0.5 -1.5
C -0.7 0.3 -2.3
O -1.8 -0.4 -2.6
C -0.4 1.5 -2.7
P 2.2 -0.4 1.1
C 1.4 0.6 2.4
C 3.1 -1.7 2.2
C -3.8 1.6 -1.2
O -3.9 1.4 -2.4
H 0.3 -1.9 1.4
H 1.2 -2.2 -0.1
H 0.5 2.0 -2.3
H -1.1 2.1 -3.3
H 2.1 1.1 3.0
H 0.7 1.2 2.0
H 0.9 -0.1 3.1
H 2.4 -2.1 2.9
H 3.9 -1.2 2.7
H 3.5 -2.5 1.5
H -4.5 2.2 -0.7
H -3.0 1.1 -0.6
H -2.5 0.2 -2.8

Changing bonds at start, saddle and product (Å; atoms numbered as listed): C7–C11 1.52, 2.08, 3.65; O12–H25 0.96, 1.37, 1.83; O6–H25 2.22, 1.08, 0.97